[R]C(C)=O with 1-methoxybutadiene ([4+2] cycloaddition): calculated barriers for 5 substituents R (gas phase, no zero-point energy; relative to separate molecules; lowest routes found; machine-learned potential, ±0.5 kcal/mol)

R = allyl: C=C/C=C/OC.C=CCC(C)=O → C=CC[C@@]1(C)CC=C[C@H](OC)O1

R,barrier / kcal/mol,reaction energy / kcal/mol
methoxycarbonyl,16.7,-27.0
carboxy,18.6,-24.6
bromo,21.4,-20.4
allyl,23.3,-24.2
2-furyl,24.5,-20.4